Calculated reactions, lowest barriers found (gas phase, electronic energies; relative to separate molecules; products apart, ions in contact; closed-shell steps only)

Start: C=C1COCC(C)C1
* C=C(C)CC(C)C=O, energy change -2 ± 1 kJ/mol, barrier 252 ± 1 kJ/mol
* C=CCOCC(=C)C, energy change 95 ± 1 kJ/mol, barrier 271 ± 2 kJ/mol
* C=C(C=O)CC(C)C, energy change -15 ± 1 kJ/mol, barrier 377 ± 9 kJ/mol
* CC(CO)CC1=CC1, energy change 180 ± 1 kJ/mol, barrier 387 ± 1 kJ/mol
* C.C=C1C=CCOC1, energy change 77 ± 1 kJ/mol, barrier 417 ± 8 kJ/mol
* C[C@@]12COC[C@@H](C1)C2, energy change 32 ± 1 kJ/mol, barrier 432 ± 1 kJ/mol
* C1C[C@H]2COC[C@H]1C2, energy change 321 ± 1 kJ/mol, barrier 509 ± 1 kJ/mol


Start: C=CC=C.O=C/C=C/Oc1ccccc1
* C1=CCC(/C=C/Oc2ccccc2)OC1, energy change -80 ± 3 kJ/mol, barrier 144 ± 3 kJ/mol


Start: C#CC/C=C/C=O.C=[N+](C)[O-]
* C#CC[C@H]1CN(C)O[C@@H]1C=O, energy change -125 ± 3 kJ/mol, barrier 38 ± 3 kJ/mol
* CN1CC(C/C=C/C=O)=CO1, energy change -193 ± 3 kJ/mol, barrier 69 ± 3 kJ/mol
* C#C/C=C/C=C/[O-].C[N+](C)=O, energy change 74 ± 9 kJ/mol, barrier 129 ± 9 kJ/mol